Loss of hydrogen cyanide, calculated (gas phase, electronic energies; closed-shell steps only; ±0.6 kcal/mol)

(barrier; kcal/mol)
- C=C1ON=C[BH-]1[NH+]1CC12CC2=S → C#N.C=C1BNCC(=C=S)CO1: 29.2
- C=NS/C(O)=C/C → C#N.CCC(O)=S: 30.7
- N=C/C=C/C(O)O → C#N.C=CC(O)O: 110.2
- C=NC(C)C(C)=C=CC → C#N.C/C=C/C(C)=C/C: 41.1
- C=NC(=C=O)CF → C#N.OC#CCF: 62.6
- C=NC/C(C)=C(/C)OC → C#N.C=C(C)C(C)OC: 46.0